Calculated relative energies of isomers, kcal/mol (gas phase, electronic energies; best shapes found; machine-learned potential, ±0.5 kcal/mol)

isomer,energy
C=C=C(OC)C(=N)N,0.0
COCC#CC(=N)N,5.8
COC=C=C=C(N)N,18.5
COC=C=C=C([NH-])[NH3+],60.4

isomer,energy
CC1(O)NCCN1,0.0
C[C@@H]1NC[C@H](O)N1,5.3
CC1NCCN1O,39.0
C=CN(O)CCN,53.6
CCNC(C)N=O,53.7